Computed reactions, easiest found (electronic energies, gas phase; relative to separate molecules; ±0.7 kcal/mol)

{
 "reactant": "O=C/N=C1/C(=O)C=C1F",
 "reactions_kcal_mol": [
  {
   "product": "O=C1[C@H]2[C@@]13N=CO[C@@]23F",
   "reaction_energy": 15.3,
   "barrier": 28.9
  },
  {
   "product": "O=C=CC(F)=C=NC=O",
   "reaction_energy": 15.2,
   "barrier": 34.7,
   "type": "ring opening"
  },
  {
   "product": "O=C=N[C@]12C(=O)[C@H]1[C@@H]2F",
   "reaction_energy": 4.7,
   "barrier": 54.1
  }
 ]
}

{
 "reactant": "ClC1=NCC=N1.FC1=C2[C@H]1[C@@H]2F",
 "reactions_kcal_mol": [
  {
   "product": "FC1=C[C@H](F)[C@@H]1[C@H]1C=NC(Cl)=N1",
   "reaction_energy": -80.6,
   "barrier": 9.2
  }
 ]
}